Isomers, calculated energies in kcal/mol (gas phase, electronic energies; best shapes found; machine-learned potential, ±0.4 kcal/mol)

isomer,energy
NC(O)C(=O)O,0.0
NC(O)(O)C=O,13.4
OC1NC1(O)O,36.1